Easiest reactions found, calculated (gas phase, electronic energies; products apart; closed-shell steps only)

Reactions of CCC(CN)ON=S

| product | barrier (kcal/mol) | reaction energy (kcal/mol) | kind |
|---|---|---|---|
| CCC(CN)OS#N | 39.3 ± 2.1 | -23.1 ± 0.6 | [1,2] shift of a group |
| CCC(CN)SN=O | 42.3 ± 0.6 | -8.5 ± 0.6 | [1,3] shift of a group |
| CCC1CNSNO1 | 44.9 ± 0.6 | -2.3 ± 0.6 |  |
| CC/C=C/N.O=NS | 46.1 ± 0.6 | +12.9 ± 0.6 |  |
| CC/C=C\N.O=NS | 47.9 ± 0.6 | +12.7 ± 0.6 |  |
| C/C=C\CN.O=NS | 48.1 ± 0.6 | +18.0 ± 0.6 |  |
| CCC1CNN(S)O1 | 54.4 ± 0.6 | +9.9 ± 0.6 |  |


Reactions of CCC(C)(CCO)NO

| product | barrier (kcal/mol) | reaction energy (kcal/mol) | kind |
|---|---|---|---|
| C=C(CC)CCO.NO | 79.7 ± 0.6 | +25.3 ± 0.6 |  |
| CCC(C)(O)NCCO | 82.9 ± 0.6 | -30.1 ± 0.6 |  |
| CCC(C)=N.OCCO | 88.6 ± 2.1 | -13.6 ± 0.6 |  |
| C=O.CCC(C)(C)NO | 98.5 ± 0.6 | +21.0 ± 0.6 | loss of formaldehyde |
| CC/C(C)=N/O.CCO | 102.0 ± 0.6 | +9.7 ± 0.6 | loss of ethanol |
| CCC(C)CCO.N=O | 109.0 ± 0.8 | +35.0 ± 0.6 |  |


Reactions of O=CC1CCC(=O)N1

| product | barrier (kcal/mol) | reaction energy (kcal/mol) | kind |
|---|---|---|---|
| O=CC1CCC(O)=N1 | 51.4 ± 0.6 | +10.2 ± 0.6 | [1,3] hydrogen shift |
| O=C1CC[C@H]2[C@H](O)N12 | 63.6 ± 0.6 | +28.7 ± 0.6 |  |
| O=C1CC/C(=C\O)N1 | 71.0 ± 0.6 | +6.3 ± 0.6 | [1,3] hydrogen shift |
| O=C1CCC=N1.[CH]O | 75.6 ± 0.6 | +91.0 ± 0.6 |  |
| O=C1C[C@H]2[C@@H](O)[C@H]2N1 | 89.6 ± 0.6 | +18.7 ± 0.6 |  |
| N=C(C=O)CCC=O | 93.0 ± 0.6 | +26.5 ± 0.6 |  |
| NC(=O)CCC=C=O | 95.6 ± 2.1 | +10.9 ± 0.6 |  |
| CCC(C=O)N=C=O | 101.6 ± 0.6 | +9.8 ± 0.6 |  |
| CCC(=O)/N=C/C=O | 116.2 ± 0.6 | +23.5 ± 0.6 |  |


Reactions of C=CNC/N=C/OC

| product | barrier (kcal/mol) | reaction energy (kcal/mol) | kind |
|---|---|---|---|
| C=NC(CC=N)OC | 38.3 ± 0.6 | +4.7 ± 0.6 | [3,3] sigmatropic shift |
| C=CN=C.COC=N | 58.1 ± 0.6 | +17.5 ± 0.6 |  |
| C/C=N/C/N=C/OC | 64.7 ± 0.6 | -4.5 ± 0.6 | [1,3] hydrogen shift |
| C=C=N.C=NCOC | 72.1 ± 0.6 | +36.5 ± 0.6 |  |
| COC1CCNC=N1 | 75.9 ± 0.6 | -18.7 ± 0.6 |  |


Reactions of C=N/C(=C/SC)C(C)O

| product | barrier (kcal/mol) | reaction energy (kcal/mol) | kind |
|---|---|---|---|
| CS[C@H]1CN=C1[C@H](C)O | 34.4 ± 0.6 | +1.1 ± 0.6 | ring closure (ring of 4) |
| CC=O.CN=C=CSC | 58.9 ± 0.6 | +22.4 ± 0.6 | loss of acetaldehyde |
| C=N[C@]1(CSC)O[C@@H]1C | 62.0 ± 0.6 | +8.2 ± 0.6 |  |
| C=CO.CN=C=CSC | 64.1 ± 0.6 | +31.7 ± 0.6 |  |
| C.C=N/C(C=S)=C(\C)O | 65.8 ± 0.6 | +2.0 ± 0.6 | loss of methane |
| C=C/C(=C\SC)N=C.O | 69.6 ± 0.6 | +12.3 ± 0.6 | loss of water |


Reactions of O[C@H]1C[C@@]2(OCS2)S1

| product | barrier (kcal/mol) | reaction energy (kcal/mol) | kind |
|---|---|---|---|
| C=S.O=C1CC(O)S1 | 30.0 ± 0.6 | -1.7 ± 0.6 | retro-[2+2] cycloaddition |
| O=CCC1(S)OCS1 | 42.1 ± 0.6 | -2.1 ± 0.6 |  |
| C=O.OC1CC(=S)S1 | 42.7 ± 0.6 | +3.7 ± 0.6 | retro-[2+2] cycloaddition |
| C=CO.S=C1OCS1 | 47.1 ± 0.6 | +8.6 ± 0.6 | retro-[2+2] cycloaddition |